Computed barriers and reaction energies (electronic energies, gas phase; products in contact; from a machine-learned potential, ±2 kJ/mol)

N#C/[C:1]([O-])=C/[CH2:2][F:3] → N#C[C:1]([O-])(C=[CH2:2])[F:3] ([1,3] shift of a group): broken C2–F3; formed C1–F3; Ea = 127 kJ/mol, ΔE = 28 kJ/mol

[O-]/C(C#[N:2])=[CH:1]\CF → [O-]C1=C=[N:2][CH:1]1CF (ring closure (ring of 4)): formed C1–N2; Ea = 306 kJ/mol, ΔE = 268 kJ/mol

N#[C:4]/[C:2]([O-])=[CH:1]/[CH2:3]F → F[CH3:3].N#[C:4][C:1]#[C:2][O-] (loss of fluoromethane): broken C1–C3, C1–H5, C2–C4; formed C1–C4, C3–H5; Ea = 417 kJ/mol, ΔE = 46 kJ/mol

[O-]/C(=[CH:1]\CF)[C:2]#[N:3] → [O-]C1=[C:1](CF)[C:2]1=[NH:3] (rearrangement): broken C1–H4; formed C1–C2, H4–N3; Ea = 483 kJ/mol, ΔE = 169 kJ/mol